Calculated reaction path (gas phase, electronic energies; ±0.6 kcal/mol)

C#C/N=C/C/N=C/O → C#C/N=C/CNC=O ([1,3] hydrogen shift)

14
reactant, positions in Å
C -3.162 -0.839 2.312
C -2.241 -0.915 1.534
N -1.195 -1.116 0.708
C -0.875 -0.188 -0.110
C 0.258 -0.384 -1.065
N 1.096 0.802 -1.078
C 2.307 0.640 -0.764
O 3.180 1.656 -0.734
H -3.975 -0.760 2.988
H -1.405 0.764 -0.149
H 0.791 -1.300 -0.793
H -0.162 -0.515 -2.066
H 2.775 -0.303 -0.490
H 2.689 2.449 -0.981

14
transition state, 36.4 kcal/mol above the reactant
C -3.090 -0.702 2.285
C -2.214 -0.817 1.462
N -1.230 -1.061 0.573
C -0.815 -0.101 -0.161
C 0.268 -0.340 -1.165
N 1.307 0.660 -1.047
C 2.492 0.526 -0.529
O 3.100 1.650 -0.594
H -3.859 -0.585 3.005
H -1.220 0.909 -0.083
H 0.666 -1.344 -1.019
H -0.156 -0.283 -2.170
H 2.933 -0.372 -0.110
H 1.898 1.851 -1.132

14
product, -8.4 kcal/mol relative to the reactant
C -2.880 -0.807 2.380
C -2.043 -0.867 1.513
N -1.101 -1.050 0.565
C -0.748 -0.054 -0.152
C 0.287 -0.239 -1.222
N 1.318 0.774 -1.180
C 2.456 0.647 -0.447
O 3.312 1.497 -0.358
H -3.614 -0.740 3.143
H -1.168 0.943 -0.012
H 0.730 -1.225 -1.104
H -0.192 -0.209 -2.202
H 2.527 -0.330 0.055
H 1.194 1.648 -1.663

Bond lengths, start to saddle to product (Å; atoms in order): O8–H14 0.97, 1.33, 2.49; N6–H14 2.29, 1.33, 1.01